Computed activation energies (gas phase, electronic energies; closed-shell steps only; from a machine-learned potential)

product, barrier (kcal/mol)

**C[C@H]([C@@H](N)O)[C@@H](N)CO**
C[C@H](C=O)[C@@H](N)CO.N	38.7 ± 0.6  (loss of ammonia)
C[C@H](C=N)[C@@H](N)CO.O	53.6 ± 0.6  (loss of water)
C/C(=C\N)C(N)CO.O	60.0 ± 0.6  (loss of water)
C/C(=C\CO)C(N)O.N	68.2 ± 0.6  (loss of ammonia)
C=C(N)[C@H](C)[C@@H](N)O.O	75.2 ± 0.6  (loss of water)
C[C@@H](/C=C/O)[C@@H](N)O.N	77.3 ± 0.6  (loss of ammonia)
C[C@@H](/C=C\O)[C@@H](N)O.N	78.0 ± 0.6  (loss of ammonia)
CCC(N)CO.NC=O	83.2 ± 0.6
C=O.C[C@@H](CN)[C@@H](N)O	102.5 ± 0.6  (loss of formaldehyde)

**C=C=C(CC)C1(C)CC1**
C=C/C(C)=C(\C=C)CC	54.6 ± 2.0
C=C.CC#CC1(C)CC1	57.4 ± 0.4  (loss of ethylene)
C#C/C(CC)=C(\C)CC	75.5 ± 0.4
C=C1[C@H](C)[C@H]1C1(C)CC1	75.7 ± 0.4
CCC1=CC[C@H]2C[C@@]12C	112.2 ± 0.4

**CCCC(Cl)C/C=C/N**
CCC/C=C/C=C/N.Cl	56.5 ± 0.6  (loss of hydrogen chloride)
CCCC(Cl)CCC=N	66.9 ± 0.6  ([1,3] hydrogen shift)
C=CCN.CC/C=C/Cl	67.0 ± 0.6
C=CCN.CC/C=C\Cl	68.2 ± 0.6
CCCC(Cl)C/[C-]=C/[NH3+]	72.9 ± 0.6  ([1,3] hydrogen shift)
C[C@H]1C[C@@H](Cl)CC[C@H]1N	103.2 ± 2.1

**C=C(C)SC1(C#CC)CN1C**
C=NCC(=C=CC)SC(=C)C	34.7 ± 0.8
C=C(C)S.CC#CC1=CN1C	89.3 ± 0.9

**CCNCOCC(=O)C(=O)P**
C=NCC.O=C(P)C(=O)CO	48.2 ± 0.8

**C[C@H]1C[SiH2]O[C@H](C)C1**
C=CCC(C)C[SiH2]O	66.7 ± 0.6
C/C=C/C(C)C[SiH2]O	71.6 ± 0.6
C/C=C\C(C)C[SiH2]O	75.5 ± 0.6
CCCC(C)C[SiH]=O	83.4 ± 0.7
C=CO[SiH2]CC(C)C	114.9 ± 0.6